Lowest calculated barriers found (gas phase, electronic energies; reactants and products apart; closed-shell steps only)

C/C=C(/C)C#N.C=C=C(Cl)N=O
- C=C/C(Cl)=[N+](/[O-])C/C(C#N)=C/C: barrier 19.3 ± 2.2 kcal/mol, reaction energy -59.5 ± 2.2 kcal/mol  (addition)

* * *

O[C@@]1(Cl)O[C@H]2C[C@@H]2NS1
- Cl.O=C1O[C@H]2C[C@@H]2NS1: barrier 18.3 ± 0.6 kcal/mol, reaction energy -8.7 ± 0.6 kcal/mol  (loss of hydrogen chloride)
- C=C/C=[NH+]\[S-].O=C(O)Cl: barrier 25.4 ± 0.7 kcal/mol, reaction energy -39.3 ± 0.6 kcal/mol
- O=C(Cl)O[C@H]1C[C@@H]1NS: barrier 31.7 ± 0.6 kcal/mol, reaction energy -40.0 ± 0.6 kcal/mol
- O=C(Cl)SN[C@H]1C[C@@H]1O: barrier 33.1 ± 0.6 kcal/mol, reaction energy -42.8 ± 0.6 kcal/mol

* * *

NCC(S)C(=O)O
- NCC(S)=C(O)O: barrier 50.5 ± 0.5 kcal/mol, reaction energy 19.3 ± 0.5 kcal/mol
- C=N.OC(O)=CS: barrier 54.3 ± 0.5 kcal/mol, reaction energy 44.0 ± 0.5 kcal/mol
- OC1(O)NCC1S: barrier 60.5 ± 0.5 kcal/mol, reaction energy 25.8 ± 0.5 kcal/mol
- O.O=C1NCC1S: barrier 63.9 ± 0.5 kcal/mol, reaction energy 22.9 ± 0.5 kcal/mol  (loss of water)
- CN.O=C(O)C=S: barrier 67.7 ± 0.5 kcal/mol, reaction energy 30.3 ± 0.5 kcal/mol  (loss of methylamine)
- NC(CS)C(=O)O: barrier 75.5 ± 0.5 kcal/mol, reaction energy -0.9 ± 0.5 kcal/mol
- NCCS.O=C=O: barrier 78.1 ± 0.5 kcal/mol, reaction energy -4.5 ± 0.5 kcal/mol  (loss of carbon dioxide)
- C=N.O=C(O)CS: barrier 97.7 ± 0.5 kcal/mol, reaction energy 25.3 ± 0.5 kcal/mol

* * *

CCC(C)(OC)ONC
- C=N.CCC(C)(O)OC: barrier 57.0 ± 0.6 kcal/mol, reaction energy -19.4 ± 0.6 kcal/mol
- CCC(C)(OC)[NH+](C)[O-]: barrier 63.0 ± 2.1 kcal/mol, reaction energy 16.3 ± 0.6 kcal/mol  ([1,2] shift of a group)
- CCC(C)=O.CNOC: barrier 75.4 ± 0.7 kcal/mol, reaction energy 8.0 ± 0.6 kcal/mol

* * *

C=C(CF)[C-]1C2O[S+]12.NOCOC=O
- NOCOC(O)C/C(=C/F)[C-]1C2O[S+]12: barrier 36.1 ± 1.0 kcal/mol, reaction energy -7.5 ± 1.0 kcal/mol  (addition)

* * *

C=CCC1CS1.C=NNCN
- C=CCC(CS)NCNN=C: barrier 46.7 ± 0.8 kcal/mol, reaction energy -14.5 ± 0.8 kcal/mol
- C=NNCN[C@@H](C)C[C@H]1CS1: barrier 48.3 ± 0.8 kcal/mol, reaction energy -20.7 ± 0.8 kcal/mol  (addition)
- C=NNCNCCCC1CS1: barrier 54.3 ± 0.8 kcal/mol, reaction energy -16.9 ± 0.8 kcal/mol  (addition)
- C=NN(CN)[C@@H](C)C[C@H]1CS1: barrier 57.3 ± 0.8 kcal/mol, reaction energy -19.6 ± 0.8 kcal/mol  (addition)